N#CCCF with 16 partners: lowest computed barriers found (gas phase, no zero-point energy; reactants and products apart; closed-shell steps only; ±0.6 kcal/mol)

methylborane: CBN=CCCF, barrier 5 kcal/mol, ΔE -38 kcal/mol
ozone: FCCC1=NOOO1, barrier 19 kcal/mol, ΔE -19 kcal/mol
hydroxyborane: OB/N=C/CCF, barrier 21 kcal/mol, ΔE -29 kcal/mol
formic acid: N=C(CCF)OC=O, barrier 22 kcal/mol, ΔE -2 kcal/mol
vinyl alcohol: N=C(CC=O)CCF, barrier 24 kcal/mol, ΔE -14 kcal/mol
phosphaethene: CPN=C=CCF, barrier 27 kcal/mol, ΔE -9 kcal/mol
cyclopentadiene: FCCC1=N[C@H]2C=C[C@@H]1C2, barrier 27 kcal/mol, ΔE -4 kcal/mol
hydrogen bromide: N=C(Br)CCF, barrier 30 kcal/mol, ΔE -6 kcal/mol
N,N-dimethylvinylamine: CC(N=C=CCF)N(C)C, barrier 30 kcal/mol, ΔE 5 kcal/mol
furan: FCCC1=N[C@H]2C=C[C@@H]1O2, barrier 36 kcal/mol, ΔE 14 kcal/mol
imidazole: FCCC1=N[C@H]2C=N[C@@H]1N2, barrier 39 kcal/mol, ΔE 22 kcal/mol
methylamine: CN.N=C=CCF, barrier 40 kcal/mol, ΔE 26 kcal/mol
pyridine: FCCC1=N[C@H]2C=C[C@@H]1C=N2, barrier 41 kcal/mol, ΔE 16 kcal/mol
dimethylamine: CN(C)C(=N)CCF, barrier 47 kcal/mol, ΔE -14 kcal/mol
methanethiol: CSC(=N)CCF, barrier 50 kcal/mol, ΔE -11 kcal/mol
water: N=C(O)CCF, barrier 56 kcal/mol, ΔE -10 kcal/mol